Calculated reaction energies (gas phase, no zero-point energy; relative to the pair in contact; products in contact)

Start: CC=C=O.[NH4+]
1. CCC#[O+].N; reaction energy 3 ± 1 kJ/mol  (hydrogen transfer between molecules)
2. C/C=C(\[NH3+])O; reaction energy -24 ± 1 kJ/mol  (addition)

Start: C[Si](C)(C)CC=C=O.[CH2-]C#N
1. CC#N.C[Si](C)(C)CC#C[O-]; reaction energy -49 ± 3 kJ/mol  (hydrogen transfer between molecules)
2. CC#N.[CH2-][Si](C)(C)CC=C=O; reaction energy 65 ± 3 kJ/mol  (hydrogen transfer between molecules)